[1,5] hydrogen shift, calculated reaction energy and barrier (gas phase, no zero-point energy; closed-shell steps only; ±3 kJ/mol)

reaction energy, barrier in kJ/mol
NC1=C(NO)[SiH2]O/C1=C/Cl>>Nc1c(CCl)o[siH]c1NO  76  276
CCC1=NC(Cl)=C(N)C1>>CCC1=CC(N)C(Cl)=N1  22  149
CCC1=NC(Cl)=C(N)C1>>CCC1CC(=N)C(Cl)=N1  -4  358
S=C=C1CN=C1Cl>>S=CC1=C(Cl)N=C1  105  338
CC(=N)C1=C(P)C=CC1F>>C/C(N)=C1/C(=P)C=CC1F  -41  68